Isomers by computed energy, kJ/mol (gas phase, no zero-point energy; best shapes found; ±3 kJ/mol)

OC1=C(Cl)OCN1  0
NCOC(Cl)=C=O  47
[NH2+]=CO/C(Cl)=C/[O-]  141

---

CC(=O)Nc1ccc(N)s1  0
CC(=O)NC1C=CC(=N)S1  19
CC(=O)/N=C1/CC=C(N)S1  40
C/C(O)=N\c1ccc(N)s1  40
CC(=O)/N=C1/C=CC(N)S1  40
C/C([O-])=N/C1C=CC(=[NH2+])S1  177

---

CC1NC(=O)C(=O)OP1  0
CC1N=C(O)C(=O)OP1  28
C[C@@H]1NC(=O)[C@@]2(O)OP12  40
C=CPOC(=O)C(=N)O  76

---

P=C1CCCPC1  0
PC1=CCCPC1  13
C1C[C@@H]2P[C@@H]2CP1  15
C=C/C=C(/P)CP  97
C=PC/C(P)=C\C  100
C=CC(P)CP=C  115

---

CNCP1COC(C)=NC1O  0
CC1=NC(O)P(CO)CNC1  14
CC1=NC=P(O)(CO)CNC1  35
CC(=N)CNCP(C=O)CO  42
CC(CNC/P=C/O)/N=C/O  42

---

CC1(N)OCCC1=S  0
CCOC(=N)C(C)=S  12
CCOC1(C)SC1=N  76
CCOC1(C)NC1=S  132
CCOC1(C)N=C1S  142

---

CP(C)c1ccc(S(C)=O)s1  0
CSC1=CC(C=O)(P(C)C)S1  54
[CH2-][S+](O)c1ccc(P(C)C)s1  116
CP(C)C(=S)C1C=[C-][S+](C)O1  282

---

N#CCc1ccc(N)s1  0
N#CCC1C=CC(=N)S1  24
N#CCC1=CCC(=N)S1  30
N#C/C=C1\C=CC(N)S1  36
N#C/C=C1/C=CC(N)S1  37
N#CCC=C=CC(N)=S  119
N#CC/C(S)=C/C=C=N  147
N#CC=C=C/C=C(/N)S  176

---

CC(F)C(=S)N(C)O  0
CS/C(=N/O)C(C)F  4
CC(F)S[C]N(C)O  151

---

C/C(=C/CCO)NN(C)S  0
C[C@@H](NN(C)S)[C@@H]1CCO1  50
C[C@@H](NN(C)S)[C@@H]1[CH-]C[OH+]1  394